[R]C=CC(C)=O with methanethiol (addition): computed barriers against R (gas phase, no zero-point energy; relative to separate molecules; lowest routes found; machine-learned potential)

R = 4-methylphenyl: CC(=O)/C=C/c1ccc(C)cc1.CS → CSC(C)(O)/C=C/c1ccc(C)cc1

barrier, reaction energy (kcal/mol)
- trimethylsilyl  36 ± 1  -8 ± 1
- 4-methylphenyl  35 ± 1  -9 ± 1
- acetoxy  37 ± 1  -9 ± 1
- 4-cyanophenyl  36 ± 2  -8 ± 1
- fluoromethyl  37 ± 1  -11 ± 1
- 2-hydroxyethyl  37 ± 1  -9 ± 1